Calculated reactions (gas phase, no zero-point energy; relative to the pair in contact; from a machine-learned potential, ±0.5 kcal/mol)

# C#CCCOO.CC#[O+]
- C#CCOC/[O+]=C(/C)O: Ea = 18.0 kcal/mol